Computed reactions, easiest found (electronic energies, gas phase; products apart; closed-shell steps only)

reactant: CCC[C@H](CC=S)[C@H](F)Cl
product: C[C@H]1C[C@@H]([C@H](F)Cl)C[C@H]1S
barrier: 55.3 ± 0.7 kcal/mol
reaction energy: -18.2 ± 0.7 kcal/mol

reactant: CCC[C@H](CC=S)[C@H](F)Cl
product: CCC/C(=C\F)CC=S.Cl
barrier: 58.5 ± 0.7 kcal/mol
reaction energy: 18.3 ± 0.7 kcal/mol

reactant: CCC[C@H](CC=S)[C@H](F)Cl
product: C=C(CCC)C(F)Cl.C=S
barrier: 63.5 ± 2.1 kcal/mol
reaction energy: 27.9 ± 0.7 kcal/mol

reactant: CCC[C@H](CC=S)[C@H](F)Cl
product: CCC/C(=C/Cl)CC=S.F
barrier: 66.1 ± 0.7 kcal/mol
reaction energy: 11.2 ± 0.7 kcal/mol

reactant: CCC[C@H](CC=S)[C@H](F)Cl
product: CCC[C@H](F)[C@@H](Cl)CC=S
barrier: 76.3 ± 0.7 kcal/mol
reaction energy: -2.0 ± 0.7 kcal/mol